[1,6] hydrogen shift: 4 computed examples (gas phase, no zero-point energy; closed-shell steps only; machine-learned potential, ±0.6 kcal/mol)

(barrier; kcal/mol)
- C/C(=C/C=N)SN → C[C-](/C=C\N)[S+]=N: 28.6
- C#C/C=N/C(C)C=S → C=C=C[N-]C(C)C#[S+]: 84.0
- C/C=C1\OPOC1=C=S → C=CC1=C([C]S)OPO1: 62.5
- CC1=C(O)CCC(=O)B1 → CC1=[BH-]C(=[OH+])CCC1=O: 68.4